Computed reactions and their energies (gas phase, electronic energies; products apart; closed-shell steps only; machine-learned potential, ±0.6 kcal/mol)

# CC1=C=CCCC12CN2
- C#C/C(C)=C1/CN1.C=C: reaction energy 28.5 kcal/mol  (retro-[4+2] cycloaddition)
- CC1=C2[C@H]3CC[C@@]12CN3: reaction energy 5.2 kcal/mol
- CC#C[C@H]1CC[C@]12CN2: reaction energy -3.3 kcal/mol  ([1,3] shift of a group)
- C/N=C1/CCC=C=C1C: reaction energy -12.6 kcal/mol
- CC1=C(CN)CCC#C1: reaction energy 3.3 kcal/mol
- C[C@]12[C@@H]3[C@H]1CC[C@@]32C=N: reaction energy -29.5 kcal/mol
- CCC=C=C(C)C1=NC1: reaction energy -6.9 kcal/mol